Calculated reaction path (gas phase, no zero-point energy; from a machine-learned potential, ±0.5 kcal/mol)

O=C(CC1CO1)[N+](=O)[O-] → O=NOC(=O)CC1CO1 ([1,2] shift of a group)

Start (Å)
C -0.825 0.835 -1.028
C -0.715 -0.421 -0.219
O -0.871 0.970 -2.199
N -0.884 2.137 -0.163
O -0.765 3.189 -0.748
O -1.062 1.977 1.039
C 0.596 -0.485 0.525
C 1.380 -1.718 0.531
O 1.749 -0.617 -0.304
H -1.540 -0.462 0.492
H -0.789 -1.243 -0.925
H 0.711 0.210 1.346
H 1.006 -2.585 0.001
H 2.055 -1.911 1.354

Saddle point (Å), 28.0 kcal/mol above the start
C -1.256 0.709 -0.909
C -0.786 -0.517 -0.194
O -1.898 0.913 -1.853
N -0.322 2.132 -0.246
O 0.392 3.080 -0.107
O -1.387 1.975 0.468
C 0.566 -0.417 0.445
C 1.442 -1.585 0.462
O 1.664 -0.509 -0.453
H -1.551 -0.735 0.553
H -0.784 -1.309 -0.943
H 0.679 0.326 1.226
H 1.104 -2.508 0.008
H 2.183 -1.679 1.244

Product (Å), -12.6 kcal/mol from the start
C -0.874 0.784 -0.924
C -0.813 -0.499 -0.129
O -1.277 0.882 -2.045
N -0.260 3.117 -1.015
O 0.011 3.980 -0.311
O -0.440 1.834 -0.163
C 0.461 -0.650 0.653
C 1.131 -1.943 0.748
O 1.624 -0.924 -0.127
H -1.663 -0.502 0.557
H -0.935 -1.319 -0.833
H 0.624 0.073 1.442
H 0.697 -2.800 0.249
H 1.762 -2.157 1.601

Changing bonds at start, saddle and product (Å; atoms numbered as listed): C1-N4 1.56, 1.83, 2.41; C1-O6 2.37, 1.88, 1.37


CC(=O)OC/C=C/C(=O)OO → C=C=CC(=O)OO.CC(=O)O (loss of acetic acid)

Start (Å)
C -0.831 -1.604 0.380
C -0.341 -0.554 -0.279
C 0.990 -0.568 -0.950
C -2.167 -1.533 0.992
O -2.927 -0.594 1.002
O -2.467 -2.708 1.583
O -3.769 -2.647 2.180
O 1.821 0.493 -0.454
C 1.563 1.711 -0.981
C 2.480 2.747 -0.408
O 0.708 1.903 -1.805
H -0.288 -2.533 0.485
H -0.930 0.352 -0.356
H 0.870 -0.453 -2.027
H 1.533 -1.484 -0.733
H -4.020 -1.726 1.953
H 2.503 2.667 0.675
H 2.144 3.731 -0.713
H 3.490 2.574 -0.775

Saddle point (Å), 62.2 kcal/mol above the start
C -0.784 -1.954 0.220
C 0.155 -1.061 -0.083
C 1.505 -1.108 -0.393
C -2.144 -1.471 0.506
O -2.547 -0.330 0.483
O -2.955 -2.504 0.822
O -4.278 -2.025 1.104
O 2.170 0.606 -0.607
C 1.411 1.597 -0.446
C 2.014 2.964 -0.425
O 0.148 1.515 -0.272
H -0.637 -3.026 0.278
H -0.078 0.430 -0.173
H 1.820 -1.381 -1.393
H 2.239 -1.299 0.379
H -4.139 -1.064 0.963
H 2.176 3.244 0.616
H 1.321 3.676 -0.864
H 2.966 2.965 -0.945

Product (Å), +18.4 kcal/mol from the start
C -0.467 -2.812 0.196
C 0.712 -2.337 -0.141
C 1.843 -1.799 -0.480
C -1.578 -1.877 0.398
O -1.564 -0.668 0.308
O -2.699 -2.545 0.714
O -3.792 -1.639 0.912
O 1.750 1.217 -0.668
C 0.971 2.073 -0.327
C 1.270 3.542 -0.292
O -0.277 1.817 0.080
H -0.658 -3.866 0.331
H -0.440 0.858 0.058
H 2.085 -1.629 -1.519
H 2.551 -1.477 0.269
H -3.342 -0.784 0.747
H 1.254 3.884 0.742
H 0.499 4.090 -0.830
H 2.244 3.727 -0.728

Bond lengths, start to saddle to product (Å; atoms in order): C2-H13 1.08, 1.51, 3.40; C3-O8 1.44, 1.85, 3.02; O11-H13 2.68, 1.11, 0.97